Calculated relative energies of isomers, kcal/mol (electronic energies, gas phase; best shapes found; from a machine-learned potential)

Cl[C@@]12CCC[C@@H]1COC2 < C=C[C@@]1(Cl)COC[C@H]1C < C[C@H]1[C@]2(C)COC[C@]12Cl < C=CC(Cl)(CO)C(=C)C < C=CCOC/C(Cl)=C\C
0.0, 19.5 ± 0.6, 21.6 ± 0.6, 27.3 ± 0.6, 39.0 ± 0.6

CC(C)C(=N)C1CNOC1 < C=C(CNO)C(=N)C(C)C < CC(C)C(=N)C1CN(O)C1 < C/C(C[NH+]=O)=C(\[NH-])C(C)C
0.0, 6.1 ± 0.7, 13.7 ± 0.7, 33.8 ± 2.1

CC1C[SiH2]CC1(C)C < C[SiH2]CC(C)=C(C)C < CC1(C)C[SiH2]C1(C)C < C=C(C[SiH3])C(C)(C)C < C=C(C)C(C)(C)C[SiH3]
0.0, 11.2 ± 0.6, 18.6 ± 0.6, 23.0 ± 0.6, 23.4 ± 0.6

NN1SC(F)C/C1=N\C(=O)F < N=N[C@@]1(NC(=O)F)C[C@@H](F)S1 < NN1SC(F)C=C1/N=C(\O)F
0.0, 5.1 ± 0.8, 17.0 ± 0.8

CCC(Br)C#N < [C-]#[N+]C(Br)CC < CCC1=NC1Br
0.0, 21.5 ± 0.4, 33.6 ± 0.4

O=C1CCS(=O)(=O)CCO1 < C=CS(=O)(=O)CCC(=O)O < C=CS(=O)(O)=CCC(=O)O < O=S12=CCOC(O)(CC1)O2 < C=CS1(=O)=CCC(O)(O)O1 < O=S(=O)=CCOC1(O)CC1
0.0, 4.9 ± 0.7, 51.5 ± 0.7, 54.1 ± 0.7, 61.4 ± 0.7, 64.5 ± 0.7